Calculated barriers (electronic energies, gas phase; relative to separate molecules; closed-shell steps only)

CN[C@]1(N=O)OC(=N)C[C@H]1C
- C=N.CC1CC(=N)O/C1=N\O: barrier 31.4 ± 0.8 kcal/mol
- C/N=C(\N=O)C(C)CC(N)=O: barrier 42.7 ± 2.1 kcal/mol
- C/N=C(\N=O)C(C)CC(=N)O: barrier 48.6 ± 0.8 kcal/mol
- CN[C@@](O)(N=O)[C@H](C)CC#N: barrier 64.4 ± 0.8 kcal/mol
- C[NH2+]C1(N=O)OC(=N)C[C-]1C: barrier 67.3 ± 0.8 kcal/mol  ([1,3] hydrogen shift)
CC(Br)C(=S)SN
- C/C=C(/SN)SBr: barrier 49.5 ± 2.1 kcal/mol  ([1,3] shift of a group)
- Br.C=CC(=S)SN: barrier 55.0 ± 2.1 kcal/mol  (loss of hydrogen bromide)
- CC(SN)C(=S)Br: barrier 57.3 ± 0.5 kcal/mol
- CC(Br)C#[S+].N[S-]: barrier 67.8 ± 2.1 kcal/mol  (dissociation)
- NSC(=S)CCBr: barrier 77.1 ± 0.5 kcal/mol
- CCBr.[NH+]#S#C[S-]: barrier 85.9 ± 0.5 kcal/mol
NCCO/C(Cl)=N\F
- Cl.F/N=C1/NCCO1: barrier 32.5 ± 0.6 kcal/mol  (loss of hydrogen chloride)
- C=CN.O=C(Cl)NF: barrier 45.3 ± 0.6 kcal/mol
- FNC1(Cl)NCCO1: barrier 46.5 ± 0.6 kcal/mol
- CC(N)O/C(Cl)=N\F: barrier 49.6 ± 0.6 kcal/mol
- NCCO/C(F)=N\Cl: barrier 55.9 ± 0.6 kcal/mol
- F.N=C(Cl)O/C=C\N: barrier 57.1 ± 0.6 kcal/mol  (loss of hydrogen fluoride)
- C=CN.O/C(Cl)=N\F: barrier 57.7 ± 0.6 kcal/mol
- NCCN(F)C(=O)Cl: barrier 66.9 ± 0.6 kcal/mol  ([1,3] shift of a group)
CC#CC1=NOCC1
- C=C=C=C1CCON1: barrier 68.9 ± 0.6 kcal/mol  ([1,5] hydrogen shift)
- CC#CC1=CC[OH+][N-]1: barrier 73.0 ± 0.6 kcal/mol  (hydrogen shift)
- CC#C/C(=C/C)N=O: barrier 78.9 ± 0.6 kcal/mol
- C=CC(C#CC)N=O: barrier 84.0 ± 0.6 kcal/mol
- CC1=C=C=NOCC1: barrier 104.5 ± 0.6 kcal/mol  ([1,3] shift of a group)
- C=C=C=C=NOCC: barrier 106.0 ± 0.6 kcal/mol
C#C[C@](C)(C=C)[Si@H](C)CC
- C#C.C=C=C(C)[SiH](C)CC: barrier 66.8 ± 0.7 kcal/mol  (loss of acetylene)
CSC#CC(C)(C)C(O)=C=S
- CSC(=C=C(C)C)SC#CO: barrier 38.1 ± 0.8 kcal/mol  ([3,3] sigmatropic shift)
- CSC#CC(C)C.O=C=C=S: barrier 95.5 ± 2.1 kcal/mol
CC1=C(N)C1O.N=NC1CC1=O
- C[C@]1(N(N)[C@@H]2CC2=O)C(=N)[C@@H]1O: barrier 38.2 ± 0.8 kcal/mol  (addition)
COC(O)N=C=S
- COC=O.N#CS: barrier 18.3 ± 0.5 kcal/mol
- COC=O.N=C=S: barrier 27.0 ± 0.5 kcal/mol
- COC(=S)/N=C/O: barrier 39.0 ± 0.5 kcal/mol  ([1,3] shift of a group)
- CO.O=CN=C=S: barrier 46.2 ± 0.5 kcal/mol  (loss of methanol)
- CO/C=N/C(O)=S: barrier 48.0 ± 0.5 kcal/mol  ([1,3] shift of a group)
- C=O.O/C=N/C=S: barrier 53.3 ± 0.5 kcal/mol  (loss of formaldehyde)